Isomers, calculated energies in kJ/mol (electronic energies, gas phase; best shapes found; machine-learned potential)

| isomer | energy |
|---|---|
| CC(=S)CC(C)F | 0 |
| C=C(C)SC(C)F | 33 ± 2 |
| C[CH-]/[S+]=C(/C)CF | 168 ± 2 |

| isomer | energy |
|---|---|
| C[C@]1(C=N)CCCC[C@]1(F)P | 0 |
| CC(C=N)CCCCC(F)=P | 88 ± 3 |
| CC(=C=N)CCCCC(F)P | 123 ± 3 |

| isomer | energy |
|---|---|
| C=C[C@H](/C=N/C)[C@@H](C)N | 0 |
| C/N=C/[C@@H]1[C@@H](C)N[C@H]1C | 11 ± 3 |
| C/C=N\C(C)/C=C\NC | 13 ± 3 |
| C=CNC(C)/C=C/NC | 18 ± 3 |
| C/C=[NH+]\C(C)/C=C\[N-]C | 226 ± 9 |

| isomer | energy |
|---|---|
| O=C(Cl)C1=CCOCC1 | 0 |
| C=C=C(CCO)C(=O)Cl | 104 ± 3 |
| C=C=C1CCOC1(O)Cl | 115 ± 3 |
| C#C/C(CCO)=C(\O)Cl | 175 ± 3 |